Calculated reactions (electronic energies, gas phase; relative to the pair in contact; ±0.03 eV)

Cc1ccc([C:1]2=C[CH2:2]2)cc1.[Br-:3]>>Cc1ccc(/[C-:1]=C/[CH2:2][Br:3])cc1
broken C1-C2; formed C2-Br3
activation energy 1.56 eV   energy change +0.98 eV

Cc1ccc([C:1]2=C[CH2:2]2)cc1.[Br-:3]>>Cc1ccc(/[C-:1]=C\[CH2:2][Br:3])cc1
broken C1-C2; formed C2-Br3
activation energy 1.66 eV   energy change +0.98 eV

NCC1=[CH:1][CH2:2]1.[Br-:3]>>NC/C(=[CH:1]\[Br:3])[CH2-:2]
broken C1-C2; formed C1-Br3
activation energy 1.44 eV   energy change +0.70 eV

NC[C:1]1=C[CH2:2]1.[Br-:3]>>NC/[C:1](=C\[CH2-:2])[Br:3]
broken C1-C2; formed C1-Br3
activation energy 1.65 eV   energy change +0.61 eV

O=C(O)CC1=[CH:1][CH2:2]1.[Br-:3]>>O=C(O)C/C(=[CH:1]\[Br:3])[CH2-:2]
broken C1-C2; formed C1-Br3
activation energy 1.45 eV   energy change +0.61 eV

O=C(O)CC1=[CH:1][CH2:2]1.[Br-:3]>>O=C(O)CC(=[CH-:1])[CH2:2][Br:3]
broken C1-C2; formed C2-Br3
activation energy 1.53 eV   energy change +1.14 eV

O=C(O)C[C:1]1=C[CH2:2]1.[Br-:3]>>O=C(O)C/[C-:1]=C/[CH2:2][Br:3]
broken C1-C2; formed C2-Br3
activation energy 1.64 eV   energy change +1.01 eV

O=C(O)C[C:1]1=C[CH2:2]1.[Br-:3]>>O=C(O)C/[C:1](=C\[CH2-:2])[Br:3]
broken C1-C2; formed C1-Br3
activation energy 1.69 eV   energy change +0.61 eV